Calculated reactions, lowest barriers found (gas phase, electronic energies; products apart; from a machine-learned potential)

# C[Si](C)(C)CC(N)(O)[N+](=O)[O-]
- C[Si](C)(C)CC(N)=O.O=NO: activation energy 13.0 ± 0.8 kcal/mol, reaction energy -4.3 ± 0.8 kcal/mol
- C[Si](C)(C)CC(=N)O.O=NO: activation energy 24.5 ± 0.8 kcal/mol, reaction energy 7.1 ± 0.8 kcal/mol
- C[Si](C)(C)CO/[N+]([O-])=C(\N)O: activation energy 101.4 ± 2.1 kcal/mol, reaction energy 26.6 ± 0.8 kcal/mol  ([1,3] shift of a group)